Calculated reactions (gas phase, electronic energies; relative to separate molecules; closed-shell steps only)

O=NC#CC1COCSC1
* ON=C=C=C1COCSC1, barrier 253 ± 3 kJ/mol  ([1,5] hydrogen shift)
* N#CC(=O)C1COCSC1, barrier 271 ± 3 kJ/mol  ([1,3] shift of a group)
* COCC(C#CN=O)C=S, barrier 307 ± 9 kJ/mol

---

FCCCCl
* C=CCF.Cl, barrier 264 ± 2 kJ/mol  (loss of hydrogen chloride)
* C=CCCl.F, barrier 267 ± 2 kJ/mol  (loss of hydrogen fluoride)
* CC(Cl)CF, barrier 324 ± 2 kJ/mol
* C=C.FCCl, barrier 379 ± 2 kJ/mol  (loss of ethylene)
* ClC1CC1.F, barrier 379 ± 2 kJ/mol  (loss of hydrogen fluoride)
* CC(F)CCl, barrier 380 ± 2 kJ/mol
* C=CCl.CF, barrier 404 ± 8 kJ/mol  (loss of fluoromethane)

---

CS(=O)(=O)CCCCl
* C=CCS(C)(=O)=O.Cl, barrier 255 ± 2 kJ/mol  (loss of hydrogen chloride)
* C=S(=O)(O)CCCCl, barrier 263 ± 2 kJ/mol  ([1,3] hydrogen shift)
* CS(=O)(O)=CCCCl, barrier 267 ± 2 kJ/mol  ([1,3] hydrogen shift)
* CS1(=O)(O)CCC1Cl, barrier 341 ± 2 kJ/mol
* C=CCl.C=S(C)(=O)O, barrier 369 ± 3 kJ/mol
* C=S(C)(=O)OCCCl, barrier 400 ± 2 kJ/mol  ([1,3] shift of a group)

---

C/C=C(/Cl)Br.CC(C)SC=O
* C=C[C@@](Cl)(Br)[C@H](O)SC(C)C, barrier 181 ± 3 kJ/mol  (addition)
* C=CC(Cl)(Br)OCSC(C)C, barrier 228 ± 3 kJ/mol  (addition)